[1,5] shift of a group, calculated barrier (gas phase, no zero-point energy; closed-shell steps only)

(barrier; kcal/mol)
CC1S/C1=C(\Cl)N=O → CC1ON=C(Cl)C1=S: 13.4 ± 0.6
CC(Cl)C1=C(F)OCC1=S → CC(Cl)/C(C(=O)F)=C1/CS1: 23.2 ± 0.7
O=CC(C(F)=S)=C1CC1 → C=C1COC=C1C(F)=S: 24.0 ± 0.6
N/C(=C\CS)C(O)=C=O → C=C/C(N)=C(/O)C(=O)S: 39.5 ± 0.6
C=C(N)/C(F)=C\N1CO1 → NC1=C(F)C=NOCC1: 43.5 ± 0.7
C=C(N)/C(=C/NS)C(=C)OS → C=C(N)/C(C=N)=C(/CS)OS: 46.6 ± 0.8
C=CC(=C=NC)CO → CC/C=C(\C#N)CO: 48.7 ± 2.1
CC/C(=C/OC)C(=S)COC → CC/C(C=O)=C(\COC)SC: 51.1 ± 0.8
C=C=C=CC(C)(S)ON → C/C(=C/C#CCS)ON: 57.8 ± 0.6
C#C/N=C(/NC)OC → CC=C=NC(=O)NC: 59.9 ± 0.6
C=C(C)C#CC(N)(N)O → CC(=C=C=C(N)O)CN: 62.9 ± 0.7
C=C=C(C)/C=C(/C)N=C → C=C=C=C/C(C)=N\CC: 67.0 ± 0.7